Isomers by computed energy, kcal/mol (gas phase, electronic energies; best shapes found; ±0.5 kcal/mol)

| isomer | energy |
|---|---|
| CCN1[C@H](C)CN[C@@H]1C | 0.0 |
| CCN1CCCC1CN | 0.8 |
| C=CN(CC)C(C)CN | 13.2 |

| isomer | energy |
|---|---|
| N#CC1CCOP1 | 0.0 |
| C=CC(C#N)PO | 10.3 |
| C1=CCCOPN=1 | 29.8 |
| C=COPC=C=N | 38.4 |

| isomer | energy |
|---|---|
| C=C=CSSC | 0.0 |
| C#CCSSC | 1.9 |
| C#CSCSC | 9.9 |
| [CH-]=C=C[SH+]SC | 48.7 |

| isomer | energy |
|---|---|
| ClC1N=CCPO1 | 0.0 |
| Cl[C@@H]1N[C@@H]2CP2O1 | 2.0 |
| OP1CC1/N=C\Cl | 3.9 |
| OP1CC1/N=C/Cl | 6.3 |
| O[C@H](Cl)N[C@@H]1C=P1 | 35.6 |
| [O-][C@H](Cl)[NH2+][C@@H]1C=P1 | 51.8 |

| isomer | energy |
|---|---|
| CSSCC(C)=O | 0.0 |
| CSS/C=C(\C)O | 8.2 |
| C=C(O)CSSC | 11.1 |

| isomer | energy |
|---|---|
| C/C=C(\C=C=O)C(N)F | 0.0 |
| C=CC(=C=CO)C(N)F | 27.0 |
| C/C=C(\C#CO)C(N)F | 30.7 |